Calculated reaction energies (gas phase, no zero-point energy; relative to the pair in contact; products in contact; ±0.02 eV)

C=C(C)CBr.[OH-]
- C=C([CH2-])CBr.O: energy change 0.03 eV
- C=C(C)CO.[Br-]: energy change -2.04 eV